Computed reactions and their energies (gas phase, no zero-point energy; relative to the pair in contact; products in contact; closed-shell steps only; ±0.7 kcal/mol)

reaction, reaction energy (kcal/mol)
CC(=O)[O-].O=C=NCC(=O)O>>CC(=O)O.O=C=N/C=C(\[O-])O  9.3
CC#[O+].CN=C=O>>C=NC(=O)C(C)=[OH+]  16.4
CC#[O+].CN=C=O>>C/[O+]=C(/C)OC#N  35.0
CC#[O+].O=C=NCc1ccncc1>>CC(=O)N(C#[O+])Cc1ccncc1  -5.9
CC#[O+].O=C=NCc1ccncc1>>CC(=O)OC1=NCC2=CC=[N+]=CC21  12.9
CC#[O+].CCN=C=O>>C=C=O.CCNC#[O+]  16.8